Calculated relative energies of isomers, kcal/mol (gas phase, no zero-point energy; best shapes found; ±0.6 kcal/mol)

isomer,energy
C[C@H]1C[SiH2]O[C@H](C)C1,0.0
C/C=C\C(C)C[SiH2]O,9.1
C/C=C/C(C)C[SiH2]O,9.9
C=CCC(C)C[SiH2]O,12.6
C=CO[SiH2]CC(C)C,19.4
CCCC(C)C[SiH]=O,19.8